Calculated reaction energies (gas phase, no zero-point energy; reactants and products apart; closed-shell steps only; from a machine-learned potential, ±3 kJ/mol)

# CCOC(C)(C)CCCl
→ C=CC(C)(C)OCC.Cl: energy change 79 kJ/mol
→ C=C(C)CCCl.CCO: energy change 76 kJ/mol
→ C=C.CC(C)(O)CCCl: energy change 76 kJ/mol
→ CC(C)CCCl.CC=O: energy change 26 kJ/mol

# C=C1NC1O.C=C=C=C(P)Br
→ C=C=C[C@](P)(Br)CC1=N[C@@H]1O: energy change -163 kJ/mol

# CC1(C)CCOC=N1
→ C=C.CC(C)=NC=O: energy change 119 kJ/mol
→ [C-]#[N+]C(C)(C)CCO: energy change 85 kJ/mol
→ C=CC(C)(C)NC=O: energy change 5 kJ/mol
→ C=CC(C)(C)/N=C\O: energy change 60 kJ/mol
→ C=NC(C)(C)CC=O: energy change 70 kJ/mol

# CCC(O)(F)C(=O)C=N
→ CCC(=O)C(=O)C=N.F: energy change 46 kJ/mol
→ CC[C@]1(F)O[C@]1(O)C=N: energy change 72 kJ/mol
→ C/C=C(\O)C(=O)C=N.F: energy change 46 kJ/mol
→ C=C.N=C/C(O)=C(/O)F: energy change 142 kJ/mol
→ C/C=C(/F)C(=O)C=N.O: energy change 106 kJ/mol

# C#CC(=S)CO.C/C=C(/Cl)SC
→ CS[C@]1(Cl)SC(CO)=C=C[C@@H]1C: energy change -65 kJ/mol

# CC1=C(N)[O+](C)[BH2-]C1C
→ C=[O+][BH2-]C(C)/C(C)=C/N: energy change 49 kJ/mol
→ C[C@H]1C(=N)[O+](C)[BH2-][C@H]1C: energy change -40 kJ/mol

# C[C@]1(Br)C[C@H](O)C1=O
→ C/C(Br)=C(\O)CC=O: energy change -14 kJ/mol
→ C[C@]1(Br)C[C@@]1(O)C=O: energy change 23 kJ/mol
→ Br.C=C1CC(O)C1=O: energy change 95 kJ/mol
→ CC(Br)CC=O.[C-]#[O+]: energy change -37 kJ/mol

# CC#CC(N)SCC
→ CC#CC=N.CCS: energy change 70 kJ/mol
→ C=C=C=CN.CCS: energy change 115 kJ/mol